Loss of ammonia, calculated (electronic energies, gas phase; closed-shell steps only; from a machine-learned potential, ±0.6 kcal/mol)

(barrier; kcal/mol)
CSC(C)(C)N>>C=C(C)SC.N  73.2
COB1COCC1N>>COB1C=COC1.N  73.4
NN[C@@]1(C[C@H](N)O)CS1>>N.NNC1(CC=O)CS1  48.8
N[C@]1(Cl)CC=C=CN[C@@]1(N)O>>N.NC1(Cl)CC=C=CNC1=O  42.3
NC1CC=C(CF)O1>>FCc1ccco1.N  65.4
CC(C)[C@@H](O)O[C@H](N)O>>CC(C)C(O)OC=O.N  36.9
CC1PN(N)CCC1=S>>CC1P=NCCC1=S.N  47.6
CC/C(CO)=C(/SN)C(C)=O>>CC/C(=C\O)C(=S)C(C)=O.N  43.1
CO[C@@H]1CC[C@@](C)(N)CC1=S>>COC1CC=C(C)CC1=S.N  79.9
CC1=C(CS)C(C(=N)N)O1>>CC1=C(CS)C(C#N)O1.N  66.2
CC(F)(C#N)CSN>>CC(F)(C#N)C=S.N  52.9
COCC(N)(CO)SSC>>COC/C(=C\O)SSC.N  75.6